Calculated reaction energies (gas phase, electronic energies; reactants and products apart; closed-shell steps only; ±0.7 kcal/mol)

{"reactant": "C#C[C@@]1(SC=O)OC[C@@H]1C", "reactions_kcal_mol": [{"product": "C=C=C1OCC1C.O=C=S", "reaction_energy": -15.6}, {"product": "CC1COC1=C=COC=S", "reaction_energy": 7.2, "type": "[3,3] sigmatropic shift"}, {"product": "C#CC(=S)C(C)COC=O", "reaction_energy": -22.2}, {"product": "C#CC(=O)SC=O.C=CC", "reaction_energy": 1.6, "type": "retro-[2+2] cycloaddition"}]}

{"reactant": "CONSC=O.NOC(O)(O)F", "reactions_kcal_mol": [{"product": "CONS[C@@H](O)O[C@@](O)(F)ON", "reaction_energy": -2.7, "type": "addition"}]}

{"reactant": "BCC1(F)CO1.COC(O)C#N", "reactions_kcal_mol": [{"product": "CO[C@@H](O)/C=N/BC[C@]1(F)CO1", "reaction_energy": -45.5, "type": "addition"}]}